Computed reactions, easiest found (gas phase, electronic energies; relative to the pair in contact; products in contact; ±0.02 eV)

**C/C=C/C(F)F.[OH-]**

| product | barrier (eV) | reaction energy (eV) | kind |
|---|---|---|---|
| C/[C-]=C/C(F)F.O | 0.33 | 0.26 | hydrogen transfer between molecules |
| C/C=[C-]/C(F)F.O | 0.39 | 0.21 | hydrogen transfer between molecules |
| C/C=C/[C-](F)F.O | 0.46 | 0.38 | hydrogen transfer between molecules |
| O.[CH2-]/C=C/C(F)F | 0.47 | -0.22 | hydrogen transfer between molecules |
| CC(O)[CH-]C(F)F | 0.58 | -0.02 | addition |